Calculated reaction energies (gas phase, electronic energies; products apart; closed-shell steps only; ±0.6 kcal/mol)

reaction, reaction energy (kcal/mol)
C=NNC(=O)C1CP(C)CO1 >> C#N.CP1COC(C(=N)O)C1  -4.8
C=NNC(=O)C1CP(C)CO1 >> C#N.CP1COC(C(N)=O)C1  -17.1
C=NNC(=O)C1CP(C)CO1 >> C/N=N/C(=O)C1CP(C)CO1  +15.1
C=NNC(=O)C1CP(C)CO1 >> C=NNC(=O)/C=C/P(C)CO  +12.2
C=NNC(=O)C1CP(C)CO1 >> C=NN=C=O.CP1CCOC1  +25.8
C=C(N)N=C(Cl)Cl >> NC1=NC(Cl)(Cl)C1  -4.9
C=C(N)N=C(Cl)Cl >> C=C([NH-])[NH+]=C(Cl)Cl  +53.7
C=C(N)N=C(Cl)Cl >> CC(=N)N=C(Cl)Cl  -7.1
C=CC[C@@H](N)C[C@@H]1CO1 >> C=CC.N=CCC1CO1  +18.7
C=CC[C@@H](N)C[C@@H]1CO1 >> C=CC.N/C=C/C1CO1  +18.8
C=CC[C@@H](N)C[C@@H]1CO1 >> C=CCC(N)/C=C/CO  -8.8
C=CC[C@@H](N)C[C@@H]1CO1 >> C=CCC(N)/C=C\CO  -8.3
C=CC[C@@H](N)C[C@@H]1CO1 >> C=CCC(N)CC(C)=O  -29.8